Loss of bromide, calculated reaction energy and barrier (gas phase, electronic energies; products in contact; closed-shell steps only; ±3 kJ/mol)

reaction energy, barrier in kJ/mol
C=NC1(Br)CCN/C1=C\O → C=NC1=C(C=O)[NH2+]CC1.[Br-]: -6, 99
N[C@]12C=NCN(N1)[C@H](Br)N2 → N=CN1CN=CC(N)=[NH+]1.[Br-]: -25, 80
C=C(C)C(Br)C(N)N → CC1=CC(N)[NH2+]C1.[Br-]: -41, 208
C[C@H]1CNC[C@@]1(Br)CN → CC1=C(CN)C[NH2+]C1.[Br-]: 6, 313
C[C@H](N)C[C@](C)(Br)C(O)=C=S → C/C(=C\C(C)[NH3+])C(O)=C=S.[Br-]: 35, 144